Isomers, calculated energies in kcal/mol (gas phase, no zero-point energy; best shapes found)

isomer,energy
N=C1CO[SiH]1CN,0.0
N=C1[SiH2]CNC1O,10.7 ± 0.5
NC[Si@@H]1N[C@H]1C=O,12.8 ± 0.5
N=C(C=O)[SiH2]CN,14.2 ± 0.5
NC/[SiH]=C(/N)C=O,29.9 ± 0.5

---

isomer,energy
C=CB(Cl)OC,0.0
COB/C=C/Cl,33.4 ± 0.4
C=C(Cl)BOC,34.2 ± 0.4
ClCCB1CO1,43.7 ± 0.4
COB1CC1Cl,54.2 ± 0.4

---

isomer,energy
C=N/C(=C/C)C(C)=C=O,0.0
C=CC(=C=COC)N=C,32.8 ± 0.6
C=N/C(C#COC)=C/C,37.7 ± 0.6

---

isomer,energy
CCN1C(=S)C=NNC1O,0.0
CCNC(=S)/C=N\NC=O,3.9 ± 0.8
CCN(C=O)C(=S)/C=N\N,7.0 ± 0.7
CC/N=C(S)/C=N\NC=O,11.3 ± 0.7

---

isomer,energy
CN1SC(Cl)(Cl)N(S)CC1=O,0.0
CN1SC(Cl)=NCC1(O)SCl,0.8 ± 0.8
CNSC(Cl)(Cl)N1CC(=O)S1,15.0 ± 0.8
CN1SC(Cl)(Cl)N2CC1(O)S2,26.9 ± 0.8

---

isomer,energy
C=C1SC(=S)C1Cl,0.0
S=C=CC(=S)CCl,4.5 ± 0.5
S=C1C=C(CCl)S1,5.6 ± 0.5
C=C1C=C(SCl)S1,14.6 ± 0.5

---

isomer,energy
O=C1C#CCC=CO1,0.0
O=C=C=C1CC1C=O,7.1 ± 0.3
O=C=C=C1C/C1=C/O,19.2 ± 0.3

---

isomer,energy
C[SiH2]OC(C=N)C(=O)C(C)=O,0.0
CC(=O)[C@@H]1O[SiH2]CO[C@@H]1C=N,9.2 ± 0.8
C[C@@H]1O[SiH2]CO[C@@H](C=N)C1=O,10.4 ± 0.8
CC(=O)C(=O)C(C=N)OC[SiH3],46.6 ± 0.8
C=C(O)C(=O)C(C=N)OC[SiH3],56.4 ± 0.8

---

isomer,energy
C=CN(C)C(=O)OC,0.0
C=C(NC)C(=O)OC,4.6 ± 0.6
C=C1N(C)C1(O)OC,56.7 ± 0.6

---

isomer,energy
C=C(C)C(O)(S)N=C(N)N,0.0
C=C(C)C(O)(S)NC(=N)N,1.9 ± 0.7
C=C(C)C(O)([S-])NC(N)=[NH2+],7.3 ± 0.7